Calculated relative energies of isomers, kcal/mol (electronic energies, gas phase; best shapes found; machine-learned potential, ±0.7 kcal/mol)

| isomer | energy |
|---|---|
| CC(=O)C1=NOCC1C | 0 |
| C=C(O)C1=NOCC1C | 9 |
| CC(=O)C(N=O)=C(C)C | 26 |
| C=C(C)C(N=O)C(C)=O | 33 |
| C=C([O-])C1=[NH+]OCC1C | 42 |
| CC(=O)C1=C(C)C[OH+][N-]1 | 62 |

| isomer | energy |
|---|---|
| C/N=C1\CC=CCC1(C)O | 0 |
| C=NC1(C(C)=O)CCCC1 | 0 |
| C=CCC/C(=N\C)C(C)=O | 12 |
| C=CCN(C)C(=C)C(C)=O | 23 |
| CC1=C2CCC(CN2C)O1 | 64 |